Easiest calculated reactions found for N=C=NCC1CC1, by partner (gas phase, no zero-point energy; reactants and products apart; ±0.7 kcal/mol)

| partner | products | barrier (kcal/mol) | reaction energy (kcal/mol) |
|---|---|---|---|
| hydrogen chloride | N=C(Cl)NCC1CC1 | 15 | -20 |
| vinyl alcohol | CC=O.N#CNCC1CC1 | 23 | -13 |
| hydrogen sulfide | N/C(S)=N/CC1CC1 | 27 | -20 |
| hydroxylamine | N=C(NO)NCC1CC1 | 28 | -26 |
| hydroxyborane | BO/C(N)=N\CC1CC1 | 33 | -16 |
| methanol | COC(=N)NCC1CC1 | 34 | -27 |
| imidazole | N=C(NCC1CC1)C1C=NC=N1 | 35 | -8 |
| cyclopentadiene | N=C(/N=C/C1CC1)C1C=CCC1 | 37 | -22 |
| 2-methoxybutadiene | C=CC(C)(N=C=NCC1CC1)OC | 38 | -14 |
| N,N-dimethylvinylamine | CC(C(=N)/N=C/C1CC1)N(C)C | 44 | -20 |